Computed reactions and their energies (gas phase, no zero-point energy; relative to separate molecules; products apart, ions in contact; closed-shell steps only)

CC(=N)C/N=C(\C)C#N

| product | reaction energy (kJ/mol) | kind |
|---|---|---|
| CC1=CNC(C)(C#N)N1 | -24 ± 3 |  |
| C.C/C(C#N)=N\CC#N | 38 ± 3 | loss of methane |

C#CCNNC.NOC1CO1

| product | reaction energy (kJ/mol) | kind |
|---|---|---|
| C#C/C=[NH+]\NC.CC([O-])ON | 167 ± 9 |  |

C/C(Br)=C\F.C=C1CC1CN

| product | reaction energy (kJ/mol) | kind |
|---|---|---|
| C=C(Br)[C@@H](F)C[C@H]1C[C@@H]1CN | -151 ± 3 | addition |

C/C(F)=C1/NO1

| product | reaction energy (kJ/mol) | kind |
|---|---|---|
| CC1(F)OC1=N | -213 ± 2 | [1,3] shift of a group |